Calculated barriers (electronic energies, gas phase; closed-shell steps only; from a machine-learned potential)

C[O:1][CH:2]1CCCN[NH:3]1 → C1CN[N:3]=[CH:2]C1.C[OH:1] (loss of methanol): broken O1–C2, N3–H4; formed O1–H4; activation energy 59 ± 1 kcal/mol

C1CN[NH:4][CH:3]([O:2][CH3:1])C1 → C(CN[NH:4][CH3:1])C[CH:3]=[O:2] (rearrangement): broken C1–O2, C3–N4; formed C1–N4; activation energy 71 ± 1 kcal/mol

COC1[CH2:1]CCN[NH:2]1 → COC1[CH-:1]CCN[NH2+:2]1 (hydrogen shift): broken C1–H3; formed N2–H3; activation energy 76 ± 1 kcal/mol

COC1CC[CH2:1]N[NH:2]1 → COC1CC[CH-:1]N[NH2+:2]1 (hydrogen shift): broken C1–H3; formed N2–H3; activation energy 77 ± 1 kcal/mol

C[O:1][CH:2]1CC[CH2:3][NH:4][NH:5]1 → C(C[CH:3]=[NH:4])[CH:2]=[NH:5].C[OH:1] (loss of methanol): broken O1–C2, C3–H6, N4–N5, N4–H7; formed O1–H7, N4–H6; activation energy 86 ± 1 kcal/mol


C/C(=C(\C1(C)CC1)[CH:2]1C[S:3]1)[OH:1] → CC(/C(C1(C)CC1)=[CH:2]\C[SH:3])=[O:1] (rearrangement): broken O1–H4, C2–S3; formed S3–H4; activation energy 16 ± 1 kcal/mol

C/C(O)=C(\C1(C)CC1)[CH:1]1[CH2:2][S:3]1 → C/C(O)=C(\C1(C)CC1)[CH2:1][CH:2]=[S:3] (rearrangement): broken C1–S3, C2–H4; formed C1–H4; activation energy 50 ± 1 kcal/mol

C/C(O)=C(\C1(C)CC1)[CH:1]1S[CH2:2]1 → C/C(O)=C(\C1(C)CC1)[CH-:1][S+]=[CH2:2] (ring opening): broken C1–C2; activation energy 50 ± 2 kcal/mol

C/C(=C(\C1(C)CC1)[CH:2]1S[CH2:3]1)[OH:1] → CC(/C(C1(C)CC1)=[CH:2]/S[CH3:3])=[O:1] (rearrangement): broken O1–H4, C2–C3; formed C3–H4; activation energy 57 ± 1 kcal/mol

CC1(/C(=C(/O)[CH3:1])[CH:2]2C[S:3]2)CC1 → CC1(/C(C(O)=[CH2:1])=[CH:2]\C[SH:3])CC1 (rearrangement): broken C1–H4, C2–S3; formed S3–H4; activation energy 59 ± 1 kcal/mol

CC1(/C(C2CS2)=[C:2](\[CH3:1])[OH:3])CC1 → CC1(C(C2CS2)=[C:2]=[CH2:1])CC1.[OH2:3] (loss of water): broken C1–H4, C2–O3; formed O3–H4; activation energy 84 ± 1 kcal/mol


CCC(=[CH2:1])[O:2][CH:3](C(C)C)[OH:4] → CC(C)[CH:3]=[O:4].CCC([CH3:1])=[O:2] (fragmentation): broken O2–C3, O4–H5; formed C1–H5; activation energy 32 ± 1 kcal/mol

C=C(CC)[O:1][CH:2](C(C)C)[OH:3] → C=C(CC)[OH:1].CC(C)[CH:2]=[O:3] (fragmentation): broken O1–C2, O3–H4; formed O1–H4; activation energy 48 ± 1 kcal/mol

C=C(CC)O[CH:1]([OH:2])[CH:3](C)C → C=C(CC)O[CH:1]=[C:3](C)C.[OH2:2] (loss of water): broken C1–O2, C3–H4; formed O2–H4; activation energy 71 ± 1 kcal/mol

C=[C:1]([CH2:2]C)[O:3]C(O)C(C)C → C=[C:1]=[CH:2]C.CC(C)C(O)[OH:3] (fragmentation): broken C1–O3, C2–H4; formed O3–H4; activation energy 89 ± 1 kcal/mol

C=C(CC)O[CH:1]([OH:2])[CH:3](C)C → C=C(CC)O[CH:1]=[O:2].C[CH2:3]C (fragmentation): broken C1–C3, O2–H4; formed C3–H4; activation energy 92 ± 1 kcal/mol


C=N[C:1]1(C)C(C)=C[NH:2]1 → C=N/[C:1](C)=C(\C)C=[NH:2] (ring opening): broken C1–N2; activation energy 26 ± 1 kcal/mol

C=N[C:1]1(C)C(C)=C[NH:2]1 → C=N/[C:1](C)=C(/C)C=[NH:2] (ring opening): broken C1–N2; activation energy 33 ± 1 kcal/mol

CC1([N:2]=[CH2:1])[NH:3]C=[C:4]1C → C[C@@]12[N:2]([CH3:1])[C@:4]1(C)C=[N:3]2 (rearrangement): broken N3–H5; formed C1–H5, N2–C4; activation energy 58 ± 1 kcal/mol

C=N[C:1]1([CH3:2])[NH:3]C=[C:4]1C → C=N[C:1](=[CH2:2])[CH:4](C)C=[NH:3] (rearrangement): broken C1–N3, C2–H5; formed C4–H5; activation energy 74 ± 1 kcal/mol